Calculated reactions (electronic energies, gas phase; relative to separate molecules; machine-learned potential)

reaction, barrier (kcal/mol)
FC#CC#CN1NS1 >> FC#CC#C/N=[NH+]/[S-]  18.9 ± 2.2
C=[N+](C)[O-].CP(C)C1=CC(=O)OC1=O >> C=NC.CP(C)(=O)C1=CC(=O)OC1=O  34.2 ± 1.0
C=[N+](C)[O-].CP(C)C1=CC(=O)OC1=O >> CN1COC(=O)/C(P(C)C)=C\C(=O)O1  63.0 ± 1.0
C#CC#CCBr >> C#CC(Br)=C=C  52.8 ± 2.1
C#CC#CCBr >> C#CC1=C(Br)C1  62.8 ± 2.0